Lowest calculated barriers found (electronic energies, gas phase; reactants and products apart; closed-shell steps only; ±0.6 kcal/mol)

# CCC(C)=N.C[C@@H]1[C@H]2[C@@H](O)N21

| product | barrier (kcal/mol) | reaction energy (kcal/mol) |
|---|---|---|
| CC.CC(=N)O[C@@H]1[C@@H]2[C@@H](C)N21 | 89.2 | -4.7 |


# O[C@@H]1C[C@@H](C2=NC2)N1

| product | barrier (kcal/mol) | reaction energy (kcal/mol) |
|---|---|---|
| NC(CC=O)C1=NC1 | 41.2 | -10.5 |
| C1=NC(C2=NC2)C1.O | 61.9 | 17.7 |